Lowest calculated barriers found (gas phase, no zero-point energy; products apart; machine-learned potential, ±2 kJ/mol)

# CC1=CPN(C)C1(C)Cl

| product | barrier (kJ/mol) | reaction energy (kJ/mol) | kind |
|---|---|---|---|
| Cc1cpn(C)c1C.Cl | 37 | -36 | loss of hydrogen chloride |
| C=C1C(C)=CPN1C.Cl | 77 | 65 | loss of hydrogen chloride |
| CC1=C(C)N(C)P(Cl)C1 | 77 | -105 |  |
| C.Cc1cpn(C)c1Cl | 261 | -15 | loss of methane |

* * *

# C[C@@H]1OC[C@@](F)(S)O1

| product | barrier (kJ/mol) | reaction energy (kJ/mol) | kind |
|---|---|---|---|
| CC1OCC(=S)O1.F | 154 | 14 | loss of hydrogen fluoride |
| CC(O)OCC(F)=S | 169 | 34 |  |
| CC1OC=C(F)O1.S | 283 | 133 | loss of hydrogen sulfide |
| C=COC(F)(S)CO | 296 | 81 |  |
| COC(C)OC(F)=S | 337 | 23 |  |
| CC(O)O/C=C(\F)S | 360 | 68 |  |